Calculated start, saddle point and product (gas phase, electronic energies; from a machine-learned potential, ±0.7 kcal/mol)

CC(=O)/C=C(\O)Cc1ccccc1 → C/C(O)=C/C(=O)Cc1ccccc1 ([1,5] hydrogen shift)

Start (Å)
C 0.64 -0.77 4.15
C 0.45 0.23 3.05
O 1.04 1.32 3.09
C -0.43 -0.11 1.96
C -0.64 0.76 0.93
O -0.06 1.95 0.88
C -1.50 0.46 -0.25
C -0.67 0.19 -1.49
C -0.41 -1.13 -1.88
C 0.38 -1.39 -2.99
C 0.91 -0.34 -3.73
C 0.66 0.98 -3.34
C -0.13 1.24 -2.23
H 0.96 -1.73 3.74
H 1.37 -0.40 4.87
H -0.32 -0.94 4.66
H -0.93 -1.07 1.95
H 0.51 2.01 1.70
H -2.14 1.33 -0.42
H -2.13 -0.40 -0.03
H -0.82 -1.95 -1.31
H 0.57 -2.41 -3.29
H 1.52 -0.54 -4.60
H 1.07 1.80 -3.91
H -0.32 2.25 -1.92

Saddle point (Å), 4 kcal/mol above the start
C 0.66 -0.73 4.15
C 0.40 0.19 2.99
O 0.98 1.33 2.99
C -0.45 -0.17 1.94
C -0.64 0.76 0.92
O -0.05 1.89 0.95
C -1.51 0.47 -0.27
C -0.68 0.20 -1.50
C -0.42 -1.12 -1.89
C 0.37 -1.38 -3.01
C 0.91 -0.33 -3.74
C 0.65 0.99 -3.35
C -0.13 1.24 -2.24
H 1.01 -1.69 3.79
H 1.40 -0.29 4.81
H -0.27 -0.89 4.70
H -0.95 -1.13 1.93
H 0.58 1.81 1.98
H -2.14 1.35 -0.44
H -2.15 -0.38 -0.05
H -0.83 -1.94 -1.32
H 0.57 -2.40 -3.30
H 1.52 -0.53 -4.61
H 1.07 1.81 -3.92
H -0.32 2.26 -1.93

Product (Å), -1 kcal/mol from the start
C 1.04 -0.61 3.67
C 0.35 0.37 2.79
O 0.51 1.63 3.16
C -0.38 0.02 1.69
C -1.00 1.02 0.87
O -0.92 2.23 1.12
C -1.75 0.57 -0.37
C -0.78 0.13 -1.43
C -0.64 -1.22 -1.77
C 0.28 -1.62 -2.73
C 1.07 -0.67 -3.37
C 0.94 0.68 -3.04
C 0.02 1.07 -2.07
H 0.87 -1.63 3.34
H 2.11 -0.40 3.67
H 0.68 -0.49 4.69
H -0.46 -1.02 1.42
H 0.01 2.17 2.49
H -2.35 1.41 -0.71
H -2.42 -0.25 -0.11
H -1.26 -1.96 -1.28
H 0.37 -2.66 -2.98
H 1.79 -0.98 -4.12
H 1.56 1.42 -3.53
H -0.07 2.12 -1.81

Changing bonds at start, saddle and product (Å; atoms numbered as listed): O6–H18 0.99, 1.21, 1.65; O3–H18 1.64, 1.19, 0.99


CCCN(O)CON → CCCN(O)C[NH2+][O-] ([1,2] shift of a group)

Start (Å)
C -1.15 1.16 -2.63
C -0.21 0.97 -1.45
C -0.96 0.46 -0.24
N -0.11 0.37 0.94
O -1.00 0.20 2.06
C 0.72 -0.80 0.92
O 1.65 -0.66 1.98
N 2.38 -1.86 2.18
H -0.62 1.54 -3.50
H -1.95 1.86 -2.39
H -1.62 0.21 -2.91
H 0.27 1.92 -1.19
H 0.59 0.28 -1.73
H -1.44 -0.50 -0.45
H -1.75 1.16 0.02
H -0.55 0.67 2.76
H 1.24 -0.85 -0.04
H 0.12 -1.71 1.07
H 1.69 -2.59 2.35
H 2.83 -2.08 1.30

Saddle point (Å), 54 kcal/mol above the start
C -1.07 1.27 -2.55
C -0.32 0.87 -1.29
C -1.27 0.31 -0.25
N -0.64 0.13 1.05
O -1.61 -0.28 2.00
C 0.50 -0.62 1.15
O 2.96 -0.66 1.75
N 2.95 -1.91 1.42
H -0.39 1.65 -3.31
H -1.79 2.06 -2.34
H -1.61 0.43 -2.97
H 0.20 1.73 -0.86
H 0.44 0.13 -1.54
H -1.70 -0.64 -0.59
H -2.10 1.01 -0.10
H -1.73 0.50 2.54
H 1.20 -0.56 0.34
H 0.76 -0.99 2.12
H 2.48 -2.55 2.05
H 2.87 -2.13 0.43

Product (Å), 13 kcal/mol from the start
C -0.68 1.03 -2.55
C 0.03 0.92 -1.21
C -0.85 0.24 -0.17
N -0.30 0.34 1.18
O -1.19 -0.41 2.03
C 1.01 -0.23 1.36
O 2.38 -2.15 1.27
N 1.10 -1.69 1.06
H -0.03 1.47 -3.30
H -1.57 1.65 -2.46
H -0.99 0.05 -2.91
H 0.31 1.91 -0.84
H 0.96 0.36 -1.34
H -1.04 -0.80 -0.45
H -1.82 0.73 -0.14
H -1.46 0.24 2.68
H 1.73 0.25 0.71
H 1.32 -0.14 2.39
H 0.42 -2.17 1.64
H 0.82 -1.86 0.09

Bond lengths, start to saddle to product (Å; atoms in order): C6–O7 1.41, 2.54, 2.35; C6–N8 2.34, 2.78, 1.49


C#CC/C(O)=C/C(=O)CS(C)=O → C#CCC(=O)/C=C(\O)CS(C)=O ([1,5] hydrogen shift)

Start (Å)
C -1.87 -1.66 0.69
C -1.24 -0.30 0.82
O -1.07 0.17 1.96
C -0.81 0.37 -0.38
C -0.19 1.58 -0.29
O 0.02 2.20 0.86
S -0.71 -2.95 0.13
C 0.66 -2.52 1.21
O -0.29 -2.62 -1.25
C 0.30 2.34 -1.49
C 1.75 2.52 -1.46
C 2.94 2.65 -1.44
H -2.65 -1.68 -0.08
H -2.28 -1.98 1.64
H -0.94 -0.11 -1.33
H -0.33 1.60 1.56
H 0.32 -2.52 2.24
H 1.42 -3.28 1.06
H 1.05 -1.55 0.92
H 0.00 1.80 -2.39
H -0.19 3.31 -1.50
H 4.00 2.78 -1.42

Saddle point (Å), 4 kcal/mol above the start
C -1.86 -1.64 0.69
C -1.23 -0.29 0.72
O -1.00 0.23 1.87
C -0.84 0.36 -0.45
C -0.19 1.59 -0.31
O 0.01 2.10 0.85
S -0.70 -2.96 0.19
C 0.67 -2.50 1.25
O -0.28 -2.67 -1.20
C 0.31 2.37 -1.50
C 1.76 2.56 -1.46
C 2.95 2.69 -1.43
H -2.66 -1.70 -0.05
H -2.24 -1.90 1.68
H -0.99 -0.10 -1.42
H -0.47 1.25 1.57
H 0.34 -2.50 2.29
H 1.43 -3.26 1.10
H 1.04 -1.53 0.95
H 0.02 1.86 -2.42
H -0.18 3.35 -1.48
H 4.00 2.81 -1.40

Product (Å), 1 kcal/mol from the start
C -1.86 -1.62 0.69
C -1.23 -0.27 0.72
O -1.02 0.19 1.95
C -0.84 0.39 -0.40
C -0.16 1.66 -0.28
O 0.05 2.20 0.82
S -0.69 -2.94 0.18
C 0.67 -2.49 1.26
O -0.26 -2.63 -1.20
C 0.31 2.35 -1.55
C 1.76 2.54 -1.54
C 2.96 2.67 -1.53
H -2.64 -1.68 -0.07
H -2.26 -1.89 1.67
H -1.00 -0.06 -1.36
H -0.57 1.07 1.83
H 0.34 -2.49 2.30
H 1.44 -3.24 1.11
H 1.04 -1.51 0.97
H 0.01 1.79 -2.43
H -0.18 3.33 -1.58
H 4.01 2.79 -1.52

Bond lengths, start to saddle to product (Å; atoms in order): O6–H16 0.99, 1.21, 1.63; O3–H16 1.66, 1.19, 1.00